Calculated reactions, lowest barriers found (gas phase, no zero-point energy; products apart; closed-shell steps only; machine-learned potential, ±3 kJ/mol)

reaction, barrier, reaction energy (kJ/mol)
CCCNC[C@@]1(C)[C@H](F)[C@@H]1[SiH3]>>CCCNC/C(C)=C(/F)C[SiH3]  271  -45
CCCNC[C@@]1(C)[C@H](F)[C@@H]1[SiH3]>>C=NCCC.C[C@@H]1[C@H](F)[C@@H]1[SiH3]  436  88